Isomers by computed energy, kJ/mol (gas phase, no zero-point energy; best shapes found; ±3 kJ/mol)

CC1=NO[C@H](C)[C@]1(N)O < C=CC(N)(O)/C(C)=N\O < C[C@H]1ON[C@@]2(C)O[C@@]12N < C[C@H]1ON[C@]2(C)N[C@]12O
0, 70, 94, 130

O=C[C@H]1CCC[C@@H]1Br < O/C=C1/CCCC1Br < CCC/C(C=O)=C\Br < C=CC(Br)C(=C)CO < C=CC/C(=C\Br)CO
0, 20, 54, 122, 125

C=C1C[C@H](C)[C@](CC)([SiH2]C)O1 < C=C[C@H]1O[C@@](CC)([SiH2]C)[C@H]1C < C=C=C[C@H](C)[C@](O)(CC)[SiH2]C
0, 96, 119

CC(C)C=C=CCCl < C#CCC(Cl)C(C)C < C#CC(CCl)C(C)C < CC(C)C1C/C1=C\Cl
0, 2, 5, 21

CC[C@H]1[C@H](O[SiH3])O[C@H]1O < C[C@H]1CO[C@H]([SiH3])O[C@H]1O < CC[C@H]1O[C@H]([SiH3])O[C@H]1O < CC[C@H](C=O)O[C@@H](O)[SiH3] < CC[C@@H](O)[C@H](O)OC=[SiH2]
0, 77, 88, 117, 197

CC(C=P)CN(C)O < CN(O)CCCC=P < CN(O)C[C@H]1C[C@@H]1P
0, 7, 30